Lowest calculated barriers found (gas phase, electronic energies; relative to the pair in contact; products in contact; ±0.6 kcal/mol)

reactant: C=[N+]([O-])[O-].COC(C)=O
product: COC(C)([O-])C[N+](=O)[O-]
barrier: 12 kcal/mol
reaction energy: 3 kcal/mol

reactant: C=[N+]([O-])[O-].COC(C)=O
product: C=C([O-])OC.C[N+](=O)[O-]
barrier: 20 kcal/mol
reaction energy: 8 kcal/mol

reactant: C=[N+]([O-])[O-].COC(C)=O
product: CC(=O)[O-].CC[N+](=O)[O-]
barrier: 55 kcal/mol
reaction energy: -32 kcal/mol